Calculated reactions (electronic energies, gas phase; relative to separate molecules; ±0.8 kcal/mol)

**C/C=C\C(N)N.NCCN=C=O**
- CC(CC(N)N)C(=O)/N=C\CN: barrier 38 kcal/mol
- CCC(C(=O)/N=C/CN)C(N)N: barrier 39 kcal/mol